Lowest calculated barriers found (gas phase, electronic energies; products apart; closed-shell steps only)

Reactions of CCC1P(N)C1(C)C

| product | barrier (eV) | reaction energy (eV) |
|---|---|---|
| CCC(PN)=C(C)C | 2.16 ± 0.02 | 0.10 ± 0.02 |
| CCCC(C)(C)P=N | 2.66 ± 0.09 | 0.21 ± 0.02 |
| C/C=C\C(C)(C)PN | 2.70 ± 0.09 | 0.24 ± 0.02 |

Reactions of C=C=C=C=NC(O)C=N

| product | barrier (eV) | reaction energy (eV) |
|---|---|---|
| C=C=CC#N.N=CC=O | 1.11 ± 0.03 | -0.58 ± 0.03 |
| C#N.C=C=C=C/N=C/O | 1.91 ± 0.03 | -0.14 ± 0.03 |
| C=C=C=C=N.N=CC=O | 2.49 ± 0.03 | 0.69 ± 0.03 |
| O[C@H]1N=C2C#CC[C@H]1N2 | 3.45 ± 0.03 | 1.97 ± 0.03 |

Reactions of CN(N)CC1C=CCC1

| product | barrier (eV) | reaction energy (eV) |
|---|---|---|
| C=NCC1C=CCC1.N | 3.20 ± 0.03 | -0.40 ± 0.03 |
| C/N=C/C1C=CCC1.N | 3.28 ± 0.03 | -0.54 ± 0.03 |
| C=CCC(=C)CN(C)N | 3.77 ± 0.03 | 0.76 ± 0.03 |

Reactions of O=C1C=CN=NC(Cl)(Cl)O1

| product | barrier (eV) | reaction energy (eV) |
|---|---|---|
| O=C1OC(Cl)=NN=CC1Cl | 1.06 ± 0.03 | -0.79 ± 0.03 |
| O=C=CC(Cl)/N=N\C(=O)Cl | 1.24 ± 0.03 | 0.14 ± 0.03 |
| O=C(Cl)Cl.O=C1C=CN=N1 | 2.32 ± 0.04 | -0.09 ± 0.03 |
| OC1=C=CN=NC(Cl)(Cl)O1 | 3.07 ± 0.03 | 2.07 ± 0.03 |